Calculated reactions, lowest barriers found (gas phase, electronic energies; products apart; machine-learned potential, ±3 kJ/mol)

C[SiH2]CC(OC#CO)SN

| product | barrier (kJ/mol) | reaction energy (kJ/mol) |
|---|---|---|
| C[SiH2]/C=C/SN.O=C=CO | 111 | -56 |
| C[Si@H]1C[C@@H](SN)O[C@@H]1[C]O | 141 | -72 |
| C[Si@H]1C[C@@H](SN)O/C1=C/O | 167 | -230 |